Computed reactions, easiest found (gas phase, electronic energies; relative to separate molecules; products apart, ions in contact)

Start: CPCC1=CC1.N#CC(=O)BN

| product | barrier (kcal/mol) | reaction energy (kcal/mol) | kind |
|---|---|---|---|
| CPCC1(B(N)C(=O)C#N)CC1 | 14.9 ± 0.9 | -57.1 ± 0.8 | addition |
| CPCC1=C[C@@H]1O[C@@H](BN)C#N | 25.5 ± 0.9 | -16.2 ± 0.9 | addition |
| CP(BN)CC1=CC1.N#CC=O | 52.1 ± 0.8 | +3.9 ± 0.9 |  |

Start: N[C@@H](Br)[C@](N)(S)[C@@H](O)CF

| product | barrier (kcal/mol) | reaction energy (kcal/mol) | kind |
|---|---|---|---|
| Br.N[C@H]1S[C@]1(N)[C@@H](O)CF | 13.4 ± 0.7 | +14.4 ± 0.7 | loss of hydrogen bromide |
| N[C][C@]([NH3+])(S)[C@@H](O)CF.[Br-] | 56.8 ± 0.8 | +39.9 ± 0.7 | loss of bromide |
| C=C(O)[C@@](N)(S)[C@@H](N)Br.F | 68.3 ± 0.7 | +7.1 ± 0.7 | loss of hydrogen fluoride |

Start: C=C1CN=NC1=O

| product | barrier (kcal/mol) | reaction energy (kcal/mol) | kind |
|---|---|---|---|
| C=C=C.N#N.[C-]#[O+] | 32.2 ± 0.6 | -17.0 ± 0.5 |  |
| C=C1C=[NH+]N=C1[O-] | 53.9 ± 0.5 | +1.2 ± 0.5 | [1,2] hydrogen shift |
| O=C1N=N[C@@H]2C[C@H]12 | 67.0 ± 2.1 | +7.4 ± 0.5 |  |
| C=C1C=NN=C1O | 102.7 ± 0.5 | -3.6 ± 0.5 | [1,5] hydrogen shift |

Start: O=CCC#CC(O)Br

| product | barrier (kcal/mol) | reaction energy (kcal/mol) | kind |
|---|---|---|---|
| Br.O=CC#CCC=O | 36.0 ± 0.6 | +11.1 ± 0.6 | loss of hydrogen bromide |
| Br.O=CC=C=C=CO | 41.9 ± 0.6 | +18.5 ± 0.6 | loss of hydrogen bromide |
| OC(Br)c1ccco1 | 52.1 ± 0.6 | -35.4 ± 0.6 |  |
| C=C=C(C=O)C(O)Br | 56.8 ± 0.6 | -9.4 ± 0.6 | [1,3] shift of a group |
| OC(Br)C1=C=CCO1 | 57.1 ± 0.6 | +27.7 ± 0.6 |  |
| OC(Br)=C=C1CC1O | 60.2 ± 0.6 | +29.2 ± 0.6 |  |
| O/C=C/C#CC(O)Br | 63.8 ± 0.6 | +3.3 ± 0.6 | [1,3] hydrogen shift |
| O=C[C@@H]1C=C1[C@@H](O)Br | 69.0 ± 0.6 | +13.0 ± 0.6 |  |
| C#CCC=O.O=CBr | 83.8 ± 0.6 | +10.7 ± 0.6 |  |